Isomers, calculated energies in eV (gas phase, no zero-point energy; best shapes found; machine-learned potential, ±0.03 eV)

isomer,energy
C/C=C(/C)C(=O)S,0.00
C/C=C(/C)OC=S,0.65
C=CC(C)(O)C=S,0.84
C=C[C@]1(C)O[C@H]1S,1.38

isomer,energy
C=C(OC=O)C(N)C=O,0.00
NC1=C(OCO)CC1=O,0.54
C=C(OCO)C(N)=C=O,0.91

isomer,energy
C=C(N)C(O)=[N+]=C=C([O-])SC,0.00
CSC(C#N)(CC#CO)ON,1.87
C#C/C(O)=N\C=C(\ON)SC,1.90
C=C=C(O)N=C=C(ON)SC,2.88

isomer,energy
CCC(/N=C/CC=O)ON,0.00
CCC(/N=C\CC=O)ON,0.17
CC[C@H]1ON[C@H]2CCON12,0.86
CCC(ON)N1C=CCO1,1.69
CCC([NH2+][O-])N1C=CCO1,2.32

isomer,energy
CCCC1(C)CCC(=O)O1,0.00
C=C(CCC)CCC(=O)O,0.53
CCCC1(C)CC=C(O)O1,1.05
CCCC(C)(O)CC=C=O,1.46

isomer,energy
CC(C)=CPO,0.00
CC(C)C1OP1,0.62
CC(C)(O)C=P,0.74

isomer,energy
O=C/N=C\C(CS)OC(=O)Cl,0.00
O=C/N=C/C(CS)OC(=O)Cl,0.03
O=CN(CC1CS1)OC(=O)Cl,1.29
O=CN(/C=C/CS)OC(=O)Cl,1.44

isomer,energy
C/C=C\C(C)=N/CO[SiH2]C,0.00
C[SiH2][C@H]1C(C)=NCO[C@@H]1C,0.31
C=C1NCO[C@H](C)[C@H]1[SiH2]C,0.74
C/C=C([SiH2]C)/C(C)=N\CO,0.98
C=CC([SiH2]C)/C(C)=N\CO,1.09

isomer,energy
C#C[C@](N)(S)[Si@@](C)(N)O,0.00
C#C[C@]([NH3+])([S-])[Si@@](C)(N)O,0.65
C#CC(N)[SH+][Si](C)(N)[O-],0.98

isomer,energy
CCC(C)C=S,0.00
CCCCC=S,0.06
CC[C@H]1C[C@@H]1S,0.35